Isomers by computed energy, kcal/mol (gas phase, electronic energies; best shapes found; machine-learned potential)

| isomer | energy |
|---|---|
| O=CCC[O-] | 0.0 |
| [O-]C1COC1 | 20.4 ± 0.2 |
| [O-]CC1CO1 | 27.0 ± 0.2 |
| OCC1[CH-]O1 | 45.1 ± 0.2 |
| OC[C-]1CO1 | 47.7 ± 0.2 |

| isomer | energy |
|---|---|
| C/C=C/C(CO)=C(\C)F | 0.0 |
| C=C(F)/C(=C\CC)CO | 5.1 ± 0.6 |
| C/C=C/[C@@]1([C@@H](C)F)CO1 | 11.9 ± 0.6 |
| CCC1OC/C1=C(/C)F | 13.2 ± 0.6 |

| isomer | energy |
|---|---|
| C/C=N/C1C=CCS1 | 0.0 |
| C=CNC1C=CCS1 | 4.4 ± 0.6 |
| CCN1[C@@H]2C=CS[C@@H]21 | 15.8 ± 0.6 |
| C/C=N/C=C/CC=S | 16.1 ± 0.6 |
| C=CN1[C@@H]2CCS[C@@H]21 | 18.5 ± 0.6 |
| C=C/N=C\C=C/CS | 20.5 ± 0.6 |

| isomer | energy |
|---|---|
| C=C/C=C(/N)C(=O)S | 0.0 |
| NC1=CC=COC1S | 2.1 ± 0.6 |
| NC1=C(S)OCC=C1 | 6.2 ± 0.6 |
| N[C@@H]1[C@H]2C=CO[C@@]12S | 22.0 ± 0.6 |
| NC1=C([S-])[OH+]CC=C1 | 39.2 ± 0.6 |